Calculated relative energies of isomers, kcal/mol (gas phase, no zero-point energy; best shapes found; ±0.6 kcal/mol)

C/C=C(/Cl)C(C)C=O  0.0
C/C=C(/Cl)CCC=O  0.6
C=C(CCl)C(C)C=O  1.3
C=C[C@@H](Cl)[C@H](C)C=O  2.9
CC(C=O)C1(Cl)CC1  7.6
C/C(=C/O)C1(Cl)CC1  13.1